Calculated relative energies of isomers, kcal/mol (gas phase, no zero-point energy; best shapes found; ±0.6 kcal/mol)

| isomer | energy |
|---|---|
| C=NOCCC#N | 0 |
| C1=CCONCN=1 | 44 |
| O=NCN=C1CC1 | 51 |

| isomer | energy |
|---|---|
| C=CSC(C=O)OC | 0 |
| COC1=CC(CO)S1 | 0 |
| CO[C@H]1S[C@H]2C[C@@H]1O2 | 4 |
| CO[C@H]1S[C@@H]2CO[C@@H]21 | 12 |

| isomer | energy |
|---|---|
| N/C=C\C(N)=S | 0 |
| N=C(S)/C=C\N | 12 |
| N=C/C=C(\N)S | 15 |

| isomer | energy |
|---|---|
| CCC[C@]1(NC)S[C@@H]1C | 0 |
| CCC/C(=N/C)C(C)S | 2 |
| CC/C=C(\NC)C(C)S | 7 |

| isomer | energy |
|---|---|
| C=C/C=C1\SCCOC1=C | 0 |
| C/C=C1/CC2=C1SCCO2 | 5 |
| C=CSC(=C=CC)C(C)=O | 11 |
| C=COC(=C)C(=S)/C=C/C | 15 |
| C=C1OCCSC1=C=CC | 16 |
| C=CC#CC(=C)OCCS | 33 |

| isomer | energy |
|---|---|
| C#C/C(=N\N=C)C(C)=C=C | 0 |
| C#CC1=C(C)C(=C)N1N=C | 6 |
| C#CC1(C)C(=C)/C1=N\N=C | 21 |